Loss of water, calculated reaction energy (electronic energies, gas phase; products apart; closed-shell steps only; machine-learned potential, ±0.6 kcal/mol)

reaction energy in kcal/mol
C=C1CC[C@]1(O)[C@H](O)S | C=C1CCC1(O)C=S.O | 11
CC(C)=C(C)N(O)CCl | C=C(C)/C(C)=N/CCl.O | -26
CN[C@H](O)/C(O)=C(\F)[C@H](C)F | C/N=C/C(O)=C(\F)C(C)F.O | 4
CC1=C([SiH3])[C@H](C)C[C@@H]1O | CC1=C([SiH3])C(C)C=C1.O | 9
OC1CCC=C1Br | BrC1=CCC=C1.O | 10
COC(O)(CO)SC | CO/C(=C\O)SC.O | 16
C[C@@H](O)[C@H](C)SCO | C/C=C(/C)SCO.O | 13
CCC(CC)SC(=O)C(=N)O | CCC(CC)SC(=O)C#N.O | 17
C[C@]1(O)CCP[C@H](CO)O1 | C=C1CCPC(CO)O1.O | 25
CC(C)(O)C(C)(C=O)CC#N | C=C(C)C(C)(C=O)CC#N.O | 16
CC(F)=C=C1CCC(O)O1 | CC(F)=C=C1CC=CO1.O | 20
C[C@H](O)[C@@H](N)NN | C=CC(N)NN.O | 18
CC[C@](F)(CC=O)[C@@H](C)O | C=CC(F)(CC)CC=O.O | 16
CC1(C)CCC(O)CC1 | CC1(C)CC=CCC1.O | 13
C[C@H](O)[C@@H](N)NN | C/C=C(/N)NN.O | 11
C=C1COC/C1=C(\C)O | C=C=C1COCC1=C.O | 31
CC1=C([SiH3])[C@H](C)C[C@@H]1O | CC1=CCC(C)C1=[SiH2].O | 28